Computed reactions, easiest found (electronic energies, gas phase; products apart; closed-shell steps only; machine-learned potential)

O=[N+]([O-])NCCCO
* [O-]/[N+](O)=N\CCCO, barrier 40.9 ± 0.6 kcal/mol; ΔE 9.9 ± 0.6 kcal/mol
* N=CCCO.O=NO, barrier 53.6 ± 0.6 kcal/mol; ΔE 0.8 ± 0.6 kcal/mol
* C=CCO.N=[N+]([O-])O, barrier 58.1 ± 0.6 kcal/mol; ΔE 32.6 ± 0.6 kcal/mol
* N=[N+]([O-])OCCCO, barrier 71.8 ± 0.6 kcal/mol; ΔE 15.6 ± 0.6 kcal/mol


CC(=O)CCCCC1CCC1
* C=C.C=CCCCCC(C)=O, barrier 67.7 ± 2.0 kcal/mol; ΔE 22.4 ± 0.5 kcal/mol
* C=C(O)CCCCC1CCC1, barrier 68.7 ± 0.5 kcal/mol; ΔE 11.5 ± 0.4 kcal/mol
* C/C(O)=C/CCCC1CCC1, barrier 74.2 ± 0.4 kcal/mol; ΔE 10.3 ± 0.4 kcal/mol
* C=C(CC)CCCCC(C)=O, barrier 80.1 ± 2.1 kcal/mol; ΔE -5.1 ± 0.4 kcal/mol
* CC(=O)CC[C@H]1CC[C@@H](C)C1, barrier 94.6 ± 2.1 kcal/mol; ΔE -20.8 ± 0.4 kcal/mol